[R]C=CCCl with hydrazine (addition): calculated barriers for 7 substituents R (electronic energies, gas phase; relative to separate molecules; closed-shell steps only; lowest routes found)

R = methoxycarbonyl: COC(=O)/C=C/CCl.NN → COC(=O)CC(CCl)NN

barrier, kcal/mol
COC(=O)/C=C/CCl.NN → COC(=O)CC(CCl)NN: 32.6 ± 0.7
FC(F)(F)/C=C/CCl.NN → NNC(CCl)CC(F)(F)F: 34.6 ± 0.7
FC(F)/C=C/CCl.NN → NNC(CCl)CC(F)F: 41.1 ± 0.6
CP(C)/C=C/CCl.NN → CP(C)CC(CCl)NN: 48.0 ± 0.6
C#CC/C=C/CCl.NN → C#CCCC(CCl)NN: 49.6 ± 0.6
COc1ccc(/C=C/CCl)cc1.NN → COc1ccc(CC(CCl)NN)cc1: 52.5 ± 1.0
C=CCCl.NN → CC(CCl)NN: 54.9 ± 0.4